Loss of formaldehyde, calculated (gas phase, electronic energies; products apart; closed-shell steps only; from a machine-learned potential)

reaction energy, barrier in eV
CO[C@H]1C[C@@](C)(F)C=C=C1C>>C=O.CC1=CCC(C)(F)C=C1  -1.43 ± 0.03  1.91 ± 0.03
O=C(CCO)/N=C/CCO>>C=CNC(=O)CCO.C=O  0.61 ± 0.03  1.70 ± 0.03
C=C(SC)C(C=S)CO>>C=O.CS/C(C)=C\C=S  0.59 ± 0.03  1.90 ± 0.03
CO[NH+]=C=C(N)[O-]>>C=O.N=CC(N)=O  -2.13 ± 0.02  0.73 ± 0.02
C#CCc1ccc(CO)cc1>>C#CCc1ccccc1.C=O  0.83 ± 0.02  3.92 ± 0.02
COc1ccc([SiH3])cc1>>C=O.[SiH3]c1ccccc1  0.59 ± 0.03  4.62 ± 0.09
COC(=O)c1ccc(SC)cc1>>C=O.CSc1ccc([C]O)cc1  3.89 ± 0.04  4.53 ± 0.04
C=CC/C=N\C(=O)CCO>>C=CC/C=N\C(C)=O.C=O  0.90 ± 0.03  4.19 ± 0.03
C=NC(=O)COC(C)=O>>C=O.CC(=O)CN=C=O  0.67 ± 0.03  2.75 ± 0.03
C=N[C@]1(C)OC[C@@H](C)O1>>C=O.CC1=NCC(C)O1  0.21 ± 0.03  3.42 ± 0.03
COCc1ccc(SC)cc1>>C=C1C=CC(SC)=CC1.C=O  1.71 ± 0.03  2.74 ± 0.03
O=C(Cc1ccco1)/N=C/CO>>C=NC(=O)Cc1ccco1.C=O  1.02 ± 0.04  4.60 ± 0.04
C=C(F)/C(N)=N/CO>>C=C(F)C(=N)N.C=O  0.79 ± 0.02  2.03 ± 0.02
COC/C=C/Cl>>C=CCCl.C=O  0.39 ± 0.02  2.21 ± 0.02
COCc1ccc(CO)cc1>>C=C1C=CC(CO)=CC1.C=O  1.67 ± 0.02  2.76 ± 0.02
C=NC(=C)N(CN)OC>>C=N/C(C)=N\CN.C=O  -1.17 ± 0.03  1.26 ± 0.03
CC(=O)Nc1ccc(CO)cc1>>C=O.CC(=O)Nc1ccccc1  0.85 ± 0.04  3.87 ± 0.04
COC=C=C(F)OC>>C=O.COCC#CF  1.60 ± 0.02  2.80 ± 0.02
COC(=O)/C=N/C(=O)CCCO>>C=O.CCC(=O)/N=C/C(=O)OC  0.91 ± 0.04  4.20 ± 0.04
COCc1ccc(C2CCC2)cc1>>C=O.Cc1ccc(C2CCC2)cc1  0.34 ± 0.02  3.37 ± 0.09